Easiest reactions found, calculated (electronic energies, gas phase; reactants and products apart; closed-shell steps only)

F[C@H]1C[C@H]2CB[C@H]21
→ FBCC1C=CC1: barrier 46 ± 2 kJ/mol, energy change -189 ± 2 kJ/mol
→ B=C[C@@H]1C[C@H](F)C1: barrier 197 ± 2 kJ/mol, energy change 69 ± 2 kJ/mol


N=C1C(=O)C12CN2
→ [NH-]C(=C=O)C1=[NH+]C1: barrier 53 ± 2 kJ/mol, energy change 44 ± 9 kJ/mol  (ring opening)
→ C=N.N=C=C=C=O: barrier 90 ± 2 kJ/mol, energy change -124 ± 2 kJ/mol


C[C@@H](N)[C@H](CO)[C@H](C)O
→ C=C[C@@H](CO)[C@@H](C)N.O: barrier 294 ± 3 kJ/mol, energy change 75 ± 3 kJ/mol  (loss of water)
→ C=C[C@H](CO)[C@H](C)O.N: barrier 324 ± 3 kJ/mol, energy change 91 ± 3 kJ/mol  (loss of ammonia)
→ C.C[C@@H](N)[C@@H](C=O)CO: barrier 404 ± 3 kJ/mol, energy change 65 ± 3 kJ/mol  (loss of methane)
→ CC(N)CCO.CC=O: barrier 405 ± 3 kJ/mol, energy change 79 ± 3 kJ/mol  (loss of acetaldehyde)
→ C=O.C[C@@H](N)C[C@H](C)O: barrier 413 ± 3 kJ/mol, energy change 87 ± 3 kJ/mol  (loss of formaldehyde)
→ CC(O)CCO.CC=N: barrier 452 ± 3 kJ/mol, energy change 93 ± 3 kJ/mol


CN=C=C1CCC1S
→ CN=C=CCCC=S: barrier 183 ± 2 kJ/mol, energy change -22 ± 2 kJ/mol
→ C/N=C/[C@]12CC[C@H]1S2: barrier 202 ± 9 kJ/mol, energy change -52 ± 2 kJ/mol
→ C/N=C1\CC\C1=C\S: barrier 204 ± 9 kJ/mol, energy change -67 ± 2 kJ/mol  ([1,3] shift of a group)
→ CCC(=C=NC)C=S: barrier 286 ± 2 kJ/mol, energy change -70 ± 2 kJ/mol


ClC1CCCC=N1
→ C1=CN=CCC1.Cl: barrier 170 ± 2 kJ/mol, energy change 71 ± 2 kJ/mol  (loss of hydrogen chloride)
→ ClCC1CCC=N1: barrier 297 ± 2 kJ/mol, energy change -1 ± 2 kJ/mol
→ [C-]#[N+]C(Cl)CCC: barrier 376 ± 2 kJ/mol, energy change 86 ± 2 kJ/mol


C=C(C=N)NC.CNC1=C[C]S1
→ CN/C(=C/N)CN(C)C1=C[C]S1: barrier 121 ± 4 kJ/mol, energy change -42 ± 4 kJ/mol  (addition)
→ CNC(C=N)CN(C)C1=C[C]S1: barrier 282 ± 4 kJ/mol, energy change -36 ± 4 kJ/mol  (addition)


CCC(C)C(=N)CS
→ CC[C@H](C)[C@@]1(N)CS1: barrier 222 ± 2 kJ/mol, energy change 4 ± 2 kJ/mol
→ CC/C(C)=C(/N)CS: barrier 298 ± 2 kJ/mol, energy change 10 ± 2 kJ/mol  ([1,3] hydrogen shift)
→ CCCC.N=C1CS1: barrier 361 ± 2 kJ/mol, energy change 122 ± 2 kJ/mol
→ CCC(C)C#N.CS: barrier 408 ± 2 kJ/mol, energy change 23 ± 2 kJ/mol  (loss of methanethiol)
→ CCCC.N#CCS: barrier 425 ± 2 kJ/mol, energy change 45 ± 2 kJ/mol


CO[SiH](C)CCN
→ CO[Si]1(C)CCN1.[H][H]: barrier 252 ± 2 kJ/mol, energy change 48 ± 2 kJ/mol  (loss of hydrogen)
→ C=C[SiH](C)OC.N: barrier 259 ± 2 kJ/mol, energy change 62 ± 2 kJ/mol  (loss of ammonia)
→ C.CO[SiH]1CCN1: barrier 271 ± 2 kJ/mol, energy change 29 ± 2 kJ/mol  (loss of methane)
→ C=CN.CO[SiH2]C: barrier 276 ± 2 kJ/mol, energy change 117 ± 2 kJ/mol
→ C.C[Si]1([O-])CC[NH2+]1: barrier 363 ± 2 kJ/mol, energy change 1 ± 2 kJ/mol  (loss of methane)
→ C.C[Si](=O)CCN: barrier 376 ± 2 kJ/mol, energy change 54 ± 2 kJ/mol  (loss of methane)
→ CCN.C[SiH]1CO1: barrier 395 ± 2 kJ/mol, energy change 180 ± 2 kJ/mol
→ C=N.CO[SiH](C)C: barrier 427 ± 2 kJ/mol, energy change 82 ± 2 kJ/mol